Substituent effects on [R][SiH2]Cl with water, computed (electronic energies, gas phase; reactants and products apart; lowest routes found)

R = methyl: C[SiH2]Cl.O → C[SiH](O)Cl.[H][H]

R,barrier / eV,reaction energy / eV
acetamido,1.28 ± 0.02,-1.04 ± 0.02
acetoxy,1.32 ± 0.02,-1.05 ± 0.02
trifluoromethoxy,1.37 ± 0.02,-1.05 ± 0.02
trimethylsilyl,1.42 ± 0.02,-0.84 ± 0.02
silyl,1.43 ± 0.01,-0.83 ± 0.01
cyclobutyl,1.44 ± 0.02,-0.90 ± 0.02
ethyl,1.47 ± 0.02,-0.93 ± 0.02
isopropyl,1.49 ± 0.02,-0.92 ± 0.02
methyl,1.50 ± 0.01,-0.94 ± 0.01
4-chlorophenyl,1.51 ± 0.03,-0.94 ± 0.03
4-fluorophenyl,1.53 ± 0.03,-0.94 ± 0.03
chloro,1.68 ± 0.01,-0.97 ± 0.01